Computed barriers and reaction energies (electronic energies, gas phase; relative to separate molecules; products apart, ions in contact; closed-shell steps only; from a machine-learned potential)

CNC(C)[C:2](=C=[CH2:1])[NH:3]C=[CH2:4] → CNC(C)[C:2]#C[CH2:1][CH2:4]C=[NH:3] ([3,3] sigmatropic shift): broken C2–N3; formed C1–C4; ΔE -15 ± 3 kJ/mol, activation energy 169 ± 3 kJ/mol

C=C[NH:2]C(C(C)NC)=[C:1]=C → C=C/[N:2]=C(\C(C)NC)[CH:1]=C ([1,3] hydrogen shift): broken N2–H3; formed C1–H3; ΔE -53 ± 3 kJ/mol, activation energy 249 ± 3 kJ/mol

C=[C:1]=C(NC=[CH2:2])C(C)NC → C=[C:1]1[C-](C(C)NC)[NH+]=C[CH2:2]1 (ring closure (ring of 5)): formed C1–C2; ΔE -20 ± 3 kJ/mol, activation energy 253 ± 3 kJ/mol

C=[C:1]=C(C(C)NC)[NH:2][CH:3]=[CH2:4] → C=[CH:1]C(C(C)NC)=[NH:2].[CH:3]#[CH:4] (loss of acetylene): broken N2–C3, C4–H5; formed C1–H5; ΔE 81 ± 3 kJ/mol, activation energy 290 ± 3 kJ/mol

C=C[NH:3]C(C(C)NC)=[C:2]=[CH2:1] → C=C[N:3]1C(C(C)NC)=[C:2]1[CH3:1] (rearrangement): broken N3–H4; formed C1–H4, C2–N3; ΔE 149 ± 3 kJ/mol, activation energy 295 ± 3 kJ/mol

C=C=C(N[CH:1]=[CH2:2])C(C)[NH:3]C → C=C=C1N[C@@H:1]([CH3:2])[N:3](C)[C@@H]1C (rearrangement): broken N3–H4; formed C1–N3, C2–H4; ΔE -47 ± 3 kJ/mol, activation energy 297 ± 9 kJ/mol

* * *

Brc1no[c:2](=[O:1])[nH]1.F/[C:3](Cl)=C1\C[NH:4]1 → F[C@:3](Cl)(C1=[N:4]C1)[C@@:2]1([OH:1])NC(Br)=NO1 (addition): broken N4–H5; formed O1–H5, C2–C3; ΔE -4 ± 4 kJ/mol, activation energy 137 ± 4 kJ/mol

F/[C:3](Cl)=C1/N[CH2:4]1.O=c1[nH][c:1](Br)[n:2]o1 → O=C1N[C@:1](Br)([C@:3](F)(Cl)C2=[CH:4]N2)[NH:2]O1 (addition): broken C4–H5; formed C1–C3, N2–H5; ΔE 71 ± 4 kJ/mol, activation energy 255 ± 4 kJ/mol

Brc1no[c:2](=[O:1])[nH]1.F/[C:3](Cl)=C1\C[NH:4]1 → F[C@:3](Cl)(C1=[N:4]C1)[O:1][C@@H:2]1NC(Br)=NO1 (addition): broken N4–H5; formed O1–C3, C2–H5; ΔE 26 ± 4 kJ/mol, activation energy 263 ± 4 kJ/mol

* * *

CC[C:1]1(C#N)N[NH:2]1 → CC[C-:1](C#N)[NH+]=[NH:2] (ring opening): broken C1–N2; ΔE 3 ± 2 kJ/mol, activation energy 179 ± 2 kJ/mol

C[CH2:1][C:2]1(C#N)[NH:3][NH:4]1 → C[CH2:1][NH:3][C:2](C#N)=[NH:4] (rearrangement): broken C1–C2, N3–N4; formed C1–N3; ΔE -151 ± 2 kJ/mol, activation energy 239 ± 9 kJ/mol

CC[C:1]1([C:2]#N)[NH:3][NH:4]1 → CC[C:1]([NH:3][C:2]#N)=[NH:4] (rearrangement): broken C1–C2, N3–N4; formed C2–N3; ΔE -146 ± 2 kJ/mol, activation energy 342 ± 9 kJ/mol

C([C:3]1([CH2:2][CH3:1])NN1)#[N:4] → C(=[C:3]1NN1)=[NH:4].[CH2:1]=[CH2:2] (loss of ethylene): broken C1–H5, C2–C3; formed N4–H5; ΔE 303 ± 2 kJ/mol, activation energy 367 ± 2 kJ/mol

CCC1([C:1]#[N:2])N[NH:3]1 → CCC12N[N:3]1[C:1]2=[NH:2] (rearrangement): broken N3–H4; formed C1–N3, N2–H4; ΔE 163 ± 2 kJ/mol, activation energy 412 ± 2 kJ/mol

* * *

CC(C)O[CH:1]=[S:2].S[CH2:4]C(CCl)=[NH:3] → CC(C)O[CH:1]([SH:2])[NH:3]/C(CCl)=[CH:4]\S (addition): broken C4–H5; formed C1–N3, S2–H5; ΔE -24 ± 4 kJ/mol, activation energy 144 ± 4 kJ/mol

CC(C)O[CH:1]=[S:2].N=C(CS)[CH2:3]Cl → CC(C)O[C@H:1]([SH:2])[C@H:3](Cl)C(=N)CS (addition): broken C3–H4; formed C1–C3, S2–H4; ΔE -40 ± 4 kJ/mol, activation energy 278 ± 4 kJ/mol

* * *

CO/[C:4](C)=N/[N:3]1C[C:2]1=[CH2:1] → CO[CH:4](C)/N=[N:3]/C[C:2]#[CH:1] (rearrangement): broken C1–H5, C2–N3; formed C4–H5; ΔE 22 ± 3 kJ/mol, activation energy 224 ± 3 kJ/mol

C=[C:1]1C[N:2]1/N=C(/OC)[CH3:3] → C=[CH:1]C/[N:2]=N/C(OC)=[CH2:3] (rearrangement): broken C1–N2, C3–H4; formed C1–H4; ΔE -36 ± 3 kJ/mol, activation energy 252 ± 3 kJ/mol

* * *

CN[C:1](C)(C=N)[Br:2] → C/[NH+]=[C:1](/C)C=N.[Br-:2] (dissociation): broken C1–Br2; ΔE 25 ± 2 kJ/mol, activation energy 68 ± 2 kJ/mol

CN[C:1](C)([Br:2])[CH:3]=N → CN[C:1](C)=[C:3]=N.[BrH:2] (loss of hydrogen bromide): broken C1–Br2, C3–H4; formed Br2–H4; ΔE 143 ± 2 kJ/mol, activation energy 142 ± 2 kJ/mol

C[NH:1][C:2](C)([Br:3])[CH:4]=[NH:5] → C/[N:1]=[C:2](/C)[CH:4]([Br:3])[NH2:5] (rearrangement): broken N1–H6, C2–Br3; formed Br3–C4, N5–H6; ΔE 8 ± 2 kJ/mol, activation energy 196 ± 2 kJ/mol

C[C:3](Br)(C=[NH:4])[NH:2][CH3:1] → C/[C:3](Br)=C/[NH2:4].[CH2:1]=[NH:2] (fragmentation): broken C1–H5, N2–C3; formed N4–H5; ΔE 90 ± 2 kJ/mol, activation energy 273 ± 2 kJ/mol